Easiest reactions found, calculated (gas phase, electronic energies; products apart; closed-shell steps only)

Reactant: CN(N)C(N)O
Product: CN(N)C=O.N
Barrier: 38 ± 1 kcal/mol
Reaction energy: -2 ± 1 kcal/mol

Reactant: CN(N)C(N)O
Product: CNN.NC=O
Barrier: 38 ± 1 kcal/mol
Reaction energy: +5 ± 1 kcal/mol

Reactant: CN(N)C(N)O
Product: CN(N)C=N.O
Barrier: 42 ± 1 kcal/mol
Reaction energy: +11 ± 1 kcal/mol

Reactant: CN(N)C(N)O
Product: CNN.N=CO
Barrier: 52 ± 1 kcal/mol
Reaction energy: +15 ± 1 kcal/mol

Reactant: CN(N)C(N)O
Product: CN(O)C(N)N
Barrier: 93 ± 1 kcal/mol
Reaction energy: +14 ± 1 kcal/mol

* * *

Reactant: C=N/C(CCC)=C(/C)S
Product: CCCC1=NCC1(C)S
Barrier: 41 ± 1 kcal/mol
Reaction energy: +1 ± 1 kcal/mol

Reactant: C=N/C(CCC)=C(/C)S
Product: CCCC1=NCSC1C
Barrier: 48 ± 1 kcal/mol
Reaction energy: -22 ± 1 kcal/mol

Reactant: C=N/C(CCC)=C(/C)S
Product: CC[C@H]1/C(=N\C)[C@@]1(C)S
Barrier: 66 ± 2 kcal/mol
Reaction energy: +20 ± 1 kcal/mol

Reactant: C=N/C(CCC)=C(/C)S
Product: C=C(S)/C(CCC)=N/C
Barrier: 86 ± 1 kcal/mol
Reaction energy: -1 ± 1 kcal/mol

* * *

Reactant: C=C(C)SNO
Product: CC(C)=[S+]N[O-]
Barrier: 31 ± 1 kcal/mol
Reaction energy: +26 ± 1 kcal/mol

Reactant: C=C(C)SNO
Product: CC(C)=S.N=O
Barrier: 33 ± 1 kcal/mol
Reaction energy: +19 ± 2 kcal/mol

Reactant: C=C(C)SNO
Product: C=C(C)S.N=O
Barrier: 60 ± 1 kcal/mol
Reaction energy: +24 ± 1 kcal/mol

* * *

Reactant: CO[C@H]1C[C@H](C)CO1
Product: COCC(C)CC=O
Barrier: 76 ± 1 kcal/mol
Reaction energy: +7 ± 1 kcal/mol

Reactant: CO[C@H]1C[C@H](C)CO1
Product: COCCC(C)C=O
Barrier: 80 ± 1 kcal/mol
Reaction energy: +7 ± 1 kcal/mol

Reactant: CO[C@H]1C[C@H](C)CO1
Product: C=C(C)CC(O)OC
Barrier: 88 ± 1 kcal/mol
Reaction energy: +6 ± 1 kcal/mol

Reactant: CO[C@H]1C[C@H](C)CO1
Product: C=O.CC(C)CC=O
Barrier: 93 ± 1 kcal/mol
Reaction energy: +16 ± 1 kcal/mol

* * *

Reactant: CC(N)CP(C)O
Product: C=PCC(C)N.O
Barrier: 60 ± 1 kcal/mol
Reaction energy: +38 ± 1 kcal/mol

Reactant: CC(N)CP(C)O
Product: C/C=C/P(C)O.N
Barrier: 61 ± 1 kcal/mol
Reaction energy: +16 ± 1 kcal/mol

Reactant: CC(N)CP(C)O
Product: C/C=C\P(C)O.N
Barrier: 64 ± 1 kcal/mol
Reaction energy: +17 ± 1 kcal/mol

Reactant: CC(N)CP(C)O
Product: C.CC1CP([O-])[NH2+]1
Barrier: 66 ± 1 kcal/mol
Reaction energy: +16 ± 1 kcal/mol

Reactant: CC(N)CP(C)O
Product: C/P=C/C(C)N.O
Barrier: 68 ± 1 kcal/mol
Reaction energy: +35 ± 1 kcal/mol

Reactant: CC(N)CP(C)O
Product: C.CC(N)CP=O
Barrier: 71 ± 1 kcal/mol
Reaction energy: +19 ± 1 kcal/mol

Reactant: CC(N)CP(C)O
Product: CC(C)[NH2+]P(C)[O-]
Barrier: 73 ± 1 kcal/mol
Reaction energy: +5 ± 1 kcal/mol

Reactant: CC(N)CP(C)O
Product: CC=N.CP(C)O
Barrier: 99 ± 1 kcal/mol
Reaction energy: +18 ± 1 kcal/mol

* * *

Reactant: CC=C=C=NC(F)=C=O
Product: C/C=C1/C#[N+]C(F)=C1[O-]
Barrier: 24 ± 1 kcal/mol
Reaction energy: +3 ± 2 kcal/mol

Reactant: CC=C=C=NC(F)=C=O
Product: C/C=C(\F)C#[N+]C#C[O-]
Barrier: 72 ± 1 kcal/mol
Reaction energy: -6 ± 1 kcal/mol